Isomers, calculated energies in kcal/mol (gas phase, electronic energies; best shapes found; ±0.7 kcal/mol)

C=CC/C=N/COC(C)=O  0.0
C=CCC(N=C)OC(C)=O  1.4
C=CC/C(C)=N\OC(C)=O  22.1
C=CCC1CN1OC(C)=O  44.9